Computed activation energies (gas phase, electronic energies; relative to separate molecules; closed-shell steps only; from a machine-learned potential, ±0.9 kcal/mol)

product, barrier (kcal/mol)

**ON1CC1Br.ONc1co[nH][nH]o1**
O/N=C1\CONNO1.[O-][NH+]1CC1Br	41.9